Calculated reactions, lowest barriers found (gas phase, electronic energies; closed-shell steps only; machine-learned potential, ±0.5 kcal/mol)

Reactant: C=C=C1OCCCO1
Product: C=CCOC(=O)C=C
Reaction energy: -35 kcal/mol
Barrier: 55 kcal/mol

Reactant: C=C=C1OCCCO1
Product: C1#COCCCOC1
Reaction energy: 24 kcal/mol
Barrier: 68 kcal/mol

Reactant: C=C=C1OCCCO1
Product: C=C1CCCOC1=O
Reaction energy: -52 kcal/mol
Barrier: 70 kcal/mol

Reactant: C=C=C1OCCCO1
Product: C=C1[C]OCCCO1
Reaction energy: 30 kcal/mol
Barrier: 77 kcal/mol

Reactant: C=C=C1OCCCO1
Product: C=C=C(O)OCC=C
Reaction energy: 9 kcal/mol
Barrier: 78 kcal/mol